Calculated reactions, lowest barriers found (gas phase, electronic energies; relative to separate molecules; ±3 kJ/mol)

C=CO.O=C=NCCF

| product | barrier (kJ/mol) | reaction energy (kJ/mol) |
|---|---|---|
| O=CC/C(O)=N\CCF | 98 | -54 |
| C=CO/C(O)=N\CCF | 182 | -3 |
| O=CCO/C=N/CCF | 298 | 5 |